Computed reactions, easiest found (gas phase, no zero-point energy; relative to separate molecules; products apart, ions in contact; closed-shell steps only; from a machine-learned potential)

product, barrier, reaction energy (kcal/mol)

From C/C=N/C(=O)C(=O)OCl
C/C=N/C#[O+].O=C=O.[Cl-]	23.3 ± 2.2	3.9 ± 2.1

From BO.CC(C)(C)CN
BO.CC(C)C.[CH]N	80.2 ± 0.6	58.7 ± 0.6
[BH3-][OH+]CC(C)(C)CN	98.0 ± 0.6	30.7 ± 0.6
BOC.CC(C)CN	98.9 ± 0.6	13.8 ± 0.6